Computed reactions and their energies (electronic energies, gas phase; reactants and products apart)

reaction, reaction energy (kcal/mol)
CCCC(N)CCN=O >> CCCC1CC[NH+]([O-])N1  12.5 ± 0.6
CCCC(N)CCN=O >> CCCC(N)C/C=N/O  -16.6 ± 0.6
CCCC(N)CCN=O >> CC/C=C/CCN=O.N  14.4 ± 0.6
CCCC(N)CCN=O >> C=CN=O.CCCCN  23.9 ± 2.1
CCCC(N)CCN=O >> CCCC=N.CCN=O  17.1 ± 0.6
CC1=C(S)CC1(C)N=O >> C=C(S)/C(C)=C(/C)N=O  -3.6 ± 0.6
CC1=C(S)CC1(C)N=O >> CC1=C(C)C(S)(N=O)C1  0.8 ± 0.6
CC1=C(S)CC1(C)N=O >> C[C@]12C(=S)C[C@@]1(C)N2O  1.4 ± 0.6
CC1=C(S)CC1(C)N=O >> C=C=C(S)C/C(C)=N/O  -5.2 ± 0.6
CC1=C(S)CC1(C)N=O >> C[C@]12C(S)=C[C@@]1(C)N2O  20.6 ± 0.6
N#CCSCl.O=C(S)C(=P)S >> SC1=P2(/N=C/CSCl)OC12S  -13.0 ± 0.8
CCC/C(N)=C1\CC=N1 >> CCCC(=N)[C-]1CC=[NH+]1  29.9 ± 0.7
COC(C)=C=C1[C@H](O)[C@@]1(C)O >> CO[C@H](C)C#C[C@](C)(O)C=O  -24.7 ± 0.5
COC(C)=C=C1[C@H](O)[C@@]1(C)O >> C=O.CC#C[C@H]1[C@H](O)[C@@]1(C)O  0.4 ± 0.4
CNCN(C=O)OC >> C=NC.CO/N=C/O  25.2 ± 0.6
CNCN(C=O)OC >> C=NC.CONC=O  21.9 ± 0.6
CNCN(C=O)OC >> C=O.CNC/N=C/O  -12.0 ± 0.6
CNCN(C=O)OC >> C=O.CNC/N=C\O  -13.1 ± 0.6
CNCN(C=O)OC >> CON1CNCC1O  3.5 ± 0.6